Computed reactions, easiest found (gas phase, no zero-point energy; products apart; ±0.7 kcal/mol)

reaction, reaction energy, barrier (kcal/mol)
C=C=C(N)NC(=S)C(C)(S)S>>CC(S)(S)C(=N)SCC#CN,+11.1,39.6
C=C=C(N)NC(=S)C(C)(S)S>>C=C/C(N)=N/C(=S)C(C)(S)S,-25.1,41.2
C=C=C(N)NC(=S)C(C)(S)S>>C=C=C(N)/N=C(/S)C(C)(S)S,+15.3,42.6
C=C=C(N)NC(=S)C(C)(S)S>>C=C=C(N)NC(=S)C(C)=S.S,+13.7,42.9
C=C=C(N)NC(=S)C(C)(S)S>>C=C=C(N)N[C@]1(S)S[C@@]1(C)S,+14.0,45.8
C=C=C(N)NC(=S)C(C)(S)S>>C=C=C=N.CC(S)(S)C(=N)S,+36.9,52.6
C=C=C(N)NC(=S)C(C)(S)S>>C=C=C(N)N[C@]1(S)S[C@]1(C)S,+15.0,76.7
C=C1CCC(=C)C1=CCl>>C=C1CCC2=C1C(Cl)C2,+15.6,46.0
C=C1CCC(=C)C1=CCl>>C#C/C(=C\Cl)C(=C)CC,+29.0,115.3
CNC1(C(N)=S)CS1>>C/N=C(/CS)C(N)=S,-0.4,29.3
CNC1(C(N)=S)CS1>>CNC1(C(=N)S)CS1,+10.7,40.0
CNC1(C(N)=S)CS1>>CNC(C=S)C(N)=S,+3.2,43.4
CNC1(C(N)=S)CS1>>C/N=C(/CS)C(=N)S,+13.5,48.4
CNC1(C(N)=S)CS1>>C=N.N/C(S)=C1/CS1,+44.5,65.6